Calculated barriers (gas phase, electronic energies; relative to separate molecules; closed-shell steps only; machine-learned potential)

Reactions of C=C/C(C)=C(/F)C#COC

| product | barrier (kcal/mol) | kind |
|---|---|---|
| COC1=C=C(F)C(C)=CC1 | 29.5 ± 0.7 | ring closure (ring of 6) |
| C=C/C(C)=C(/F)C(C)=C=O | 45.8 ± 2.1 | [1,3] shift of a group |

---

Reactions of CC(/C=N/N=S)CF

| product | barrier (kcal/mol) | kind |
|---|---|---|
| C[C@H](CF)[C@@H]1N=NS1 | 17.5 ± 0.6 | ring closure (ring of 4) |
| FC[C@H]1C[C@H]1/N=N\S | 44.7 ± 0.6 |  |
| C[C@H]1[C@@H](F)[C@@H]1/N=N\S | 49.7 ± 0.6 |  |
| C/C(=C/NN=S)CF | 65.0 ± 0.6 | [1,3] hydrogen shift |

---

Reactions of C=CC(C)=O.C=CC=C

| product | barrier (kcal/mol) | kind |
|---|---|---|
| CC(=O)C1CC=CCC1 | 16.6 ± 0.4 | [4+2] cycloaddition |
| C=CC1CCC=C(C)O1 | 23.7 ± 0.4 | [4+2] cycloaddition |
| C=CC1CC=C(C)OC1 | 28.0 ± 0.4 | [4+2] cycloaddition |
| C=CC1(C)CC=CCO1 | 30.8 ± 0.4 | [4+2] cycloaddition |
| C=C=CCC(C)C(C)=O | 43.3 ± 0.4 | addition |
| C=C=CCC(C)(O)C=C | 46.7 ± 0.4 | addition |
| C=C=CCOC(C)C=C | 55.0 ± 0.4 | addition |
| C=C=C(C)OC(C)C=C | 55.6 ± 0.4 | addition |

---

Reactions of C=CC(=O)CCC(=O)O

| product | barrier (kcal/mol) | kind |
|---|---|---|
| C=CC1(O)CCC(=O)O1 | 47.2 ± 0.4 |  |
| C=CC1(O)CC=C(O)O1 | 51.3 ± 0.4 |  |
| O=C1CCOC(=O)CC1 | 60.6 ± 0.4 |  |
| C=C[C@]1(O)C[C@@H]1C(=O)O | 60.9 ± 2.0 |  |
| O=C1CC=C(O)OCC1 | 62.8 ± 0.4 |  |
| C=C/C(O)=C/CC(=O)O | 73.3 ± 0.4 | [1,3] hydrogen shift |
| C=C=C(O)CCC(=O)O | 74.1 ± 0.4 | [1,3] hydrogen shift |
| C=CC(=O)CC=C=O.O | 80.5 ± 0.4 | loss of water |
| C=CC(=O)OC(=O)CC | 86.8 ± 0.4 |  |

---

Reactions of COc1ccc(CC(O)(C#N)C(=O)O)cc1

| product | barrier (kcal/mol) | kind |
|---|---|---|
| COC1=C[C@H]2OC(=O)[C@@](O)(C#N)C[C@@H]2C=C1 | 59.2 ± 1.1 |  |
| COc1ccc(/C=C(/C#N)C(=O)O)cc1.O | 74.2 ± 1.1 | loss of water |
| COc1ccc(C)cc1.N#CC(=O)C(=O)O | 96.6 ± 1.1 |  |

---

Reactions of C=C(O)C=S.CC(Cl)OC=N

| product | barrier (kcal/mol) | kind |
|---|---|---|
| C[C@H](Cl)O[C@@H](N)CC(=O)C=S | 28.1 ± 0.8 | addition |
| C[C@H](Cl)O[C@@H](N)CC(O)=C=S | 56.6 ± 0.8 | addition |
| CC(Cl)(C/C(O)=C\S)OC=N | 56.7 ± 0.8 | addition |